Lowest calculated barriers found (electronic energies, gas phase; relative to separate molecules; machine-learned potential, ±0.7 kcal/mol)

Nc1ccccc1.[SiH3][SiH2]Cl

| product | barrier (kcal/mol) | reaction energy (kcal/mol) |
|---|---|---|
| N[C@@H]1C=C[C@@H]([Si@H]([SiH3])Cl)C=C1 | 41.7 | 5.4 |
| NC1=CCC=C[C@H]1[Si@@H]([SiH3])Cl | 42.1 | -1.0 |
| NC1=CCC=CC1[SiH2][SiH2]Cl | 43.0 | 1.4 |
| NC1([SiH2][SiH2]Cl)C=CCC=C1 | 43.6 | 9.6 |
| NC1=CC([SiH2][SiH2]Cl)C=CC1 | 43.9 | 1.6 |
| NC1=C[C@H]([Si@@H]([SiH3])Cl)C=CC1 | 44.8 | -0.7 |